Calculated reaction energies (gas phase, electronic energies; relative to separate molecules; ±0.03 eV)

Reactions of C#COC#CC#CCF
1. FCC1=C=C=C=[O+][C-]=C1; energy change +2.15 eV
Reactions of C=NNCCF.COCC#CN
1. COCC(=C=N)CNNCCF; energy change -1.16 eV